[R]C1(C)OCCO1: calculated barriers for 10 substituents R (gas phase, electronic energies; closed-shell steps only; lowest routes found)

R = carbamoyl: CC1(C(N)=O)OCCO1 → CC(OCC=O)C(N)=O

barrier, reaction energy (kcal/mol)
trimethylsilyl: 73.8 ± 0.7, 7.2 ± 0.7
formyl: 76.1 ± 2.0, 8.1 ± 0.3
methoxy: 79.2 ± 0.3, 12.4 ± 0.3
2-furyl: 80.0 ± 2.1, 8.1 ± 0.4
isopropyl: 82.1 ± 0.4, 9.9 ± 0.4
4-fluorophenyl: 83.8 ± 2.2, 8.9 ± 0.9
phenyl: 85.6 ± 2.1, 9.0 ± 0.5
carbamoyl: 86.0 ± 2.1, 6.6 ± 0.6
difluoromethyl: 89.0 ± 2.1, 8.2 ± 0.6
trifluoromethyl: 89.6 ± 2.1, 8.4 ± 0.7